Isomers, calculated energies in kJ/mol (gas phase, no zero-point energy; best shapes found; from a machine-learned potential)

O=C1N[C@@H](CO)C[C@]1(F)Cl  0
N[C@H]1CO[C@](Cl)(C(=O)F)C1  33 ± 3
C=C(N)CC(F)(Cl)C(=O)O  35 ± 3
N[C@H]1COC(=O)[C@@](F)(Cl)C1  38 ± 3
CC(F)(Cl)C(=O)OCC=N  73 ± 3
N[C@@H](C=O)C[C@](F)(Cl)C=O  98 ± 3
N=CCC(F)(Cl)C(=O)CO  101 ± 3

C=CC(=O)OC(=C)C(=O)O  0
O=C=CCCC(=O)C(=O)O  20 ± 2
C=C1OC(=O)CCOC1=O  22 ± 2
C=CC1(O)OC(=C)C(=O)O1  28 ± 2

CB1NOC1N=N  0
CB=NO/C=N\N  7 ± 2
C[B-]1(C=[N+]=N)NO1  68 ± 9
C=[B-]1NOC1N=[NH2+]  202 ± 9

C/C=C/C(C)=C/Br  0
C=C/C=C(\C)CBr  2 ± 2
C=C/C=C(/C)CBr  3 ± 2
CC1=C[C@H](C)[C@H]1Br  28 ± 2

CP1CC[C@H]2OBN[C@@H]21  0
BNP1CCC(=O)C1C  58 ± 3
BNC1C(=O)CCP1C  98 ± 3
BNC1C(O)=CCP1C  140 ± 3
BN/C(=P\C)C(=O)CC  164 ± 3
B/N=C\P(C)CCC=O  220 ± 3
BN/C=C(/O)CCP=C  247 ± 3

C/N=C1\CC[C@@]2(CN2)[C@@H]1O  0
CNC1(C=O)CC=C1CN  66 ± 3
CN[C@]1(C=O)CC[C@@]12CN2  88 ± 3
CCC1(C(=C=O)NC)CN1  92 ± 3
CCC(C=O)(NC)C1=NC1  106 ± 3
C[NH2+]/C(=C\[O-])CCC1=NC1  166 ± 3
CN1[C@@H](O)[C@]12CC[C@@]21CN1  166 ± 3

N=CCC(Cl)OC=O  0
O=C[C@@H]1C[C@H](Cl)ON1  157 ± 2
Cl[C@H]1C[C@@H]2NO[C@@H]2O1  201 ± 2
O[C@H]1ON[C@H]1/C=C\Cl  256 ± 2

N=C(N=O)ON  0
NC1(N=O)NO1  20 ± 2
N=C1ONN1O  35 ± 2

N#CCCN=O  0
O=NC1=NCC1  121 ± 9
C=C=NON=C  230 ± 2
C1CN2ON=C12  302 ± 2

C=C(C#N)CNCCC  0
CCCN1CC1(C)C#N  29 ± 3
CC/C=N/CC(C)=C=N  74 ± 3
CC/C=N\CC(C)=C=N  85 ± 3
CC[C@H]1N[C][C@]2(C)CN12  151 ± 3